Calculated barriers (gas phase, electronic energies; closed-shell steps only; machine-learned potential)

Reactions of CSSCF
1. CSCSF; activation energy 2.60 ± 0.02 eV
2. CS.FC=S; activation energy 3.16 ± 0.02 eV  (loss of methanethiol)
3. C=S.FCS; activation energy 3.23 ± 0.02 eV
4. C=S.CSF; activation energy 3.63 ± 0.09 eV

Reactions of CC1=C(N)CC1S
1. C=C(N)/C(C)=C/S; activation energy 1.35 ± 0.02 eV  (ring opening)
2. C[C@@H]1C(=[NH2+])C[C@H]1[S-]; activation energy 1.94 ± 0.02 eV  ([1,3] hydrogen shift)
3. C[C@@]12S[C@@H]1C[C@H]2N; activation energy 2.61 ± 0.09 eV
4. C/C(N)=C(/C)C=S; activation energy 2.90 ± 0.02 eV
5. C=C1C(=N)CC1S.[H][H]; activation energy 3.05 ± 0.02 eV  (loss of hydrogen)
6. CC(=C=N)C(C)S; activation energy 4.07 ± 0.02 eV